Isomers, calculated energies in kJ/mol (gas phase, no zero-point energy; best shapes found; machine-learned potential, ±3 kJ/mol)

C[SiH2]/C=N/C(C)(C)S < C[SiH2]/C=[NH+]/C(C)(C)[S-] < C/[SiH]=C\NC(C)(C)S
0, 85, 98

---

CCC1(C)CC(=S)ON1 < C[C@H]1CC(=S)ON[C@H]1C < C/C=C(/C)CC(=S)ON < C/C=C(/C)[C@H]1S[C@@H]1ON < C=CC(=C)CC(S)ON < C=C[C@]1(C)C[C@@]1(S)ON
0, 15, 60, 115, 124, 162

---

FC/C=C/Oc1ccccc1 < FCCC1OC2=CC=CC=C21 < FC[C@H]1[C@@H]2C=C[C@]3(C=C2)O[C@H]13
0, 37, 318

---

ClC/C=C/c1ccccc1 < Cl/C=C/C=C1/C=CC=CC1 < ClC[C@H]1C=C2C=CC=C[C@@H]21
0, 117, 180

---

CN(P)C1=NC/C1=C/O < C=N[C-](/C=C\O)[N+](C)=P < C#C/C(=N\CO)N(C)P < C=NC(=C=CO)N(C)P
0, 47, 63, 92

---

CS(=O)CC=O < CS(=O)/C=C\O < CS(=O)/C=C/O < C[S+](O)/C=C\[O-] < [CH2-][S+](C)OC=O < C[S+](O)/C=C/[O-] < [CH2-][S+]1CC(O)O1 < [CH2-][S+](O)CC=O
0, 1, 28, 42, 53, 64, 110, 117